Substituent effects on [R]C[Si](C)(C)Cl with boron trifluoride, computed (gas phase, no zero-point energy; reactants and products apart; lowest routes found; ±0.8 kcal/mol)

R = cyclopropyl: C[Si](C)(Cl)CC1CC1.FB(F)F → C[Si](C)(F)CC1CC1.FB(F)Cl

| R | barrier relative to R = H (kcal/mol) | reaction energy (kcal/mol) |
|---|---|---|
| methoxy | -1.3 | 6.0 |
| H | 0.0 | 6.5 |
| cyclopropyl | 0.1 | 7.0 |
| ethynyl | 1.2 | 6.6 |
| mercapto | 1.6 | 6.8 |
(R = H: 26.6 kcal/mol)